Easiest reactions found, calculated (gas phase, electronic energies; reactants and products apart; closed-shell steps only; from a machine-learned potential)

Start: C=C1OCC1(C)CO

| product | barrier (eV) | reaction energy (eV) |
|---|---|---|
| C=O.CC1=C(C)OC1 | 1.96 ± 0.01 | 1.10 ± 0.01 |
| C=C(C)CO.C=C=O | 2.63 ± 0.01 | 0.39 ± 0.01 |
| C=C=C(C)CO.C=O | 3.52 ± 0.01 | 1.26 ± 0.02 |
| C#CC(C)(CO)CO | 3.83 ± 0.02 | 0.40 ± 0.01 |
| C=C1OCCC1(C)O | 4.03 ± 0.01 | -0.88 ± 0.01 |
| C=C1OCC1C.C=O | 4.12 ± 0.01 | 0.98 ± 0.01 |

---

Start: Cc1occc1F.S=C1C=C(Br)N1

| product | barrier (eV) | reaction energy (eV) |
|---|---|---|
| C[C@@]12O[C@@H](C=C1F)[C@H]1C(=S)N[C@]12Br | 0.62 ± 0.04 | -1.40 ± 0.04 |
| C=C1OC=C[C@@]1(F)[C@@]1(S)C=C(Br)N1 | 1.16 ± 0.04 | -0.22 ± 0.04 |
| CC1=C(F)[C@@H]([C@H]2C(=S)N=C2Br)CO1 | 1.47 ± 0.05 | -0.68 ± 0.04 |

---

Start: CNCC(=N)O.S=C=C1NN1

| product | barrier (eV) | reaction energy (eV) |
|---|---|---|
| CNCC(=O)NC(S)=C1NN1 | 0.30 ± 0.03 | -1.83 ± 0.03 |
| CNCC(N)(O)C(=S)C1=NN1 | 0.88 ± 0.03 | -0.98 ± 0.04 |
| CN/C=C(/O)NC1(C=S)NN1 | 2.13 ± 0.04 | -1.34 ± 0.03 |

---

Start: C#C[C@@H](O)[C@@](CC)(N=C)NO

| product | barrier (eV) | reaction energy (eV) |
|---|---|---|
| CC/C(=N/CC=C=CO)NO | 1.39 ± 0.03 | -0.43 ± 0.03 |
| C#CC1OCN=C1CC.NO | 1.98 ± 0.03 | 0.13 ± 0.03 |
| C#CC=O.CC/C(=N/C)NO | 2.03 ± 0.03 | 0.59 ± 0.03 |
| C#CC(O)/C(CC)=N\C.N=O | 2.48 ± 0.03 | 1.39 ± 0.09 |
| C#C.C=NC(C=O)(CC)NO | 3.55 ± 0.03 | 0.76 ± 0.03 |
| C#CC=O.C=NC(CC)NO | 4.14 ± 0.03 | 0.78 ± 0.03 |

---

Start: C[C@@H]1C[C@@](C)(F)N=CO1

| product | barrier (eV) | reaction energy (eV) |
|---|---|---|
| C=C1CC(C)OC=N1.F | 2.34 ± 0.03 | 0.74 ± 0.03 |
| C/C(F)=N/C=O.C=CC | 2.39 ± 0.03 | 1.33 ± 0.03 |
| CC1=CC(C)OC=N1.F | 2.57 ± 0.03 | 0.76 ± 0.03 |
| C=CCC(C)(F)NC=O | 2.85 ± 0.03 | 0.19 ± 0.03 |
| [C-]#[N+][C@](C)(F)C[C@@H](C)O | 3.27 ± 0.03 | 1.10 ± 0.03 |
| C/C=C/C(C)(F)/N=C\O | 3.30 ± 0.03 | 0.61 ± 0.03 |
| C/C=C/C(C)(F)NC=O | 3.49 ± 0.03 | 0.19 ± 0.03 |
| C=NC(C)(F)CC(C)=O | 3.67 ± 0.03 | 0.48 ± 0.03 |

---

Start: C/C(C=S)=C/CCO

| product | barrier (eV) | reaction energy (eV) |
|---|---|---|
| C=CC(C)C=S.C=O | 2.18 ± 0.02 | 1.16 ± 0.02 |

---

Start: C=C1CC(N)=C(O)C1

| product | barrier (eV) | reaction energy (eV) |
|---|---|---|
| C[C@@]12CC(=O)[C@]1(N)C2 | 2.52 ± 0.02 | 0.54 ± 0.02 |
| C[C@@]12CC(=N)[C@]1(O)C2 | 3.11 ± 0.03 | 1.06 ± 0.02 |
| NC1=C(O)C[C@@H]2C[C@H]12 | 3.14 ± 0.09 | 0.31 ± 0.02 |
| C=C(C)CC(N)=C=O | 3.86 ± 0.02 | 0.81 ± 0.02 |
| C=C(C)CC(O)=C=N | 4.86 ± 0.02 | 1.27 ± 0.02 |

---

Start: CC#C/C(CC)=C(/O)NC

| product | barrier (eV) | reaction energy (eV) |
|---|---|---|
| CC#CC(CC)/C(O)=N/C | 2.66 ± 0.03 | -0.13 ± 0.03 |